Calculated reactions, lowest barriers found (gas phase, no zero-point energy; products apart; closed-shell steps only)

From C=C(CC)C(C)NCC
1. CCN[C@H](C)[C@@H]1C[C@H]1C; barrier 80.3 ± 2.1 kcal/mol, ΔE +7.9 ± 0.6 kcal/mol
2. CC[C@H]1C[C@@H](C)N[C@H]1C; barrier 105.1 ± 0.9 kcal/mol, ΔE -16.1 ± 0.6 kcal/mol

---

From C=CC12CN1C=C2SC=O
1. C=CC1=C(SC=O)C=NC1; barrier 16.8 ± 2.1 kcal/mol, ΔE -55.8 ± 0.7 kcal/mol
2. C=CC1(C=O)CN1C=C=S; barrier 62.3 ± 0.8 kcal/mol, ΔE -0.6 ± 0.7 kcal/mol

---

From CN([SiH3])/C=C/N
1. C/N=C/C(N)[SiH3]; barrier 35.5 ± 0.4 kcal/mol, ΔE +10.8 ± 0.4 kcal/mol
2. CN([SiH3])/[C-]=C/[NH3+]; barrier 62.4 ± 0.4 kcal/mol, ΔE +57.0 ± 0.4 kcal/mol
3. N/C=C/N1C[SiH2]1.[H][H]; barrier 92.7 ± 0.5 kcal/mol, ΔE +49.6 ± 0.5 kcal/mol

---

From CCC#CCC(C)(O)Cl
1. CCC#CCC(C)=O.Cl; barrier 35.7 ± 0.6 kcal/mol, ΔE +10.6 ± 0.6 kcal/mol
2. CCC#C/C=C(\C)O.Cl; barrier 41.1 ± 0.6 kcal/mol, ΔE +16.2 ± 0.6 kcal/mol
3. C=C=CCC.CC(=O)Cl; barrier 45.8 ± 0.6 kcal/mol, ΔE +12.2 ± 0.6 kcal/mol
4. C=C(O)Cl.C=C=CCC; barrier 71.8 ± 0.6 kcal/mol, ΔE +32.8 ± 0.6 kcal/mol
5. C=C(Cl)CC#CCC.O; barrier 78.5 ± 0.6 kcal/mol, ΔE +20.8 ± 0.6 kcal/mol
6. CC#CCC.CC(=O)Cl; barrier 88.8 ± 0.6 kcal/mol, ΔE +8.7 ± 0.6 kcal/mol
7. C.CCC#CCC(=O)Cl; barrier 90.6 ± 0.6 kcal/mol, ΔE +9.7 ± 0.6 kcal/mol

---

From C/N=C1\COCN1
1. CNC1=NCOC1; barrier 49.7 ± 0.5 kcal/mol, ΔE -7.4 ± 0.5 kcal/mol
2. C=N/C(CO)=N/C; barrier 72.2 ± 0.5 kcal/mol, ΔE +12.1 ± 0.5 kcal/mol
3. C=C(NC)NC=O; barrier 84.5 ± 2.1 kcal/mol, ΔE -14.1 ± 0.5 kcal/mol
4. C/N=C1\COC=N1.[H][H]; barrier 93.4 ± 0.5 kcal/mol, ΔE +21.7 ± 0.5 kcal/mol

---

From C/N=N/C#COC(C)Br
1. C/N=N/C=C=O.C=CBr; barrier 30.6 ± 0.6 kcal/mol, ΔE -17.1 ± 0.6 kcal/mol
2. Br.C=COC#C/N=N/C; barrier 52.0 ± 0.6 kcal/mol, ΔE +22.1 ± 0.6 kcal/mol
3. CNN=C=C1OC1(C)Br; barrier 66.4 ± 0.7 kcal/mol, ΔE -1.1 ± 0.6 kcal/mol